Computed reactant, transition state and product (electronic energies, gas phase; ±0.02 eV)

CCN1C/C(=N\C)CC1N → CCN1CC(NC)=CC1N ([1,3] hydrogen shift)

Start (Å)
C -0.1 -0.9 -2.8
C 0.9 -0.6 -1.7
N 0.3 0.2 -0.7
C -0.6 -0.5 0.1
C -0.6 0.3 1.5
N -1.3 0.1 2.5
C -2.4 -1.0 2.4
C 0.5 1.3 1.4
C 1.3 0.8 0.2
N 2.2 1.7 -0.5
H -0.9 -1.5 -2.4
H 0.4 -1.5 -3.6
H -0.5 -0.0 -3.2
H 1.3 -1.5 -1.3
H 1.7 -0.0 -2.2
H -1.6 -0.5 -0.3
H -0.3 -1.5 0.3
H -3.1 -0.8 3.2
H -1.9 -1.9 2.6
H -2.8 -1.1 1.4
H 0.1 2.2 1.1
H 1.0 1.4 2.3
H 2.0 -0.0 0.6
H 1.6 2.5 -0.7
H 3.0 2.0 0.1

Saddle point (Å), 3.18 eV above the start
C -0.1 -1.4 -2.8
C 0.9 -0.8 -1.8
N 0.3 0.1 -0.9
C -0.6 -0.5 0.1
C -0.5 0.4 1.2
N -0.8 0.3 2.5
C -2.0 -0.3 3.0
C 0.5 1.4 1.1
C 1.3 0.9 -0.1
N 1.9 1.9 -1.1
H -0.9 -1.9 -2.3
H 0.3 -2.0 -3.5
H -0.6 -0.5 -3.4
H 1.3 -1.7 -1.3
H 1.7 -0.3 -2.4
H -1.7 -0.5 -0.3
H -0.4 -1.5 0.3
H -2.0 -0.5 4.0
H -2.1 -1.3 2.5
H -2.9 0.2 2.8
H 0.1 2.4 0.9
H 0.1 1.2 2.6
H 2.1 0.3 0.2
H 1.2 2.6 -1.3
H 2.6 2.4 -0.6

Product (Å), 0.21 eV from the start
C -0.1 -1.6 -2.6
C 0.9 -0.9 -1.8
N 0.4 0.1 -0.8
C -0.4 -0.5 0.2
C -0.2 0.5 1.4
N -0.9 0.3 2.5
C -2.3 -0.1 2.5
C 0.8 1.3 1.1
C 1.4 1.0 -0.3
N 1.6 2.0 -1.2
H -0.8 -2.2 -2.0
H 0.3 -2.3 -3.3
H -0.7 -0.9 -3.2
H 1.5 -1.7 -1.2
H 1.6 -0.4 -2.4
H -1.4 -0.7 -0.0
H -0.0 -1.5 0.6
H -2.7 -0.1 3.5
H -2.4 -1.1 2.1
H -2.9 0.6 1.9
H 1.2 2.1 1.7
H -0.8 1.1 3.2
H 2.4 0.4 -0.1
H 0.8 2.6 -1.3
H 2.4 2.6 -0.9

Changing bonds at start, saddle and product (Å; atoms numbered as listed): C8–H22 1.09, 1.56, 2.62; N6–H22 2.70, 1.32, 1.01


COCC(C)(O)Br → Br.C=C(O)COC (loss of hydrogen bromide)

Start (Å)
C -2.3 -0.0 0.9
O -1.5 0.4 -0.2
C -0.3 -0.5 -0.4
C 0.9 0.4 -0.2
C 2.2 -0.4 -0.7
O 0.8 1.5 -0.9
Br 1.2 0.7 1.8
H -3.1 0.8 1.0
H -1.7 -0.0 1.9
H -2.8 -1.0 0.7
H -0.4 -0.8 -1.4
H -0.3 -1.3 0.3
H 3.0 0.3 -0.5
H 2.3 -1.3 -0.1
H 2.1 -0.6 -1.7
H -0.1 1.9 -0.7

Saddle point (Å), 1.28 eV above the start
C -2.4 0.3 0.6
O -1.4 0.6 -0.4
C -0.3 -0.4 -0.4
C 0.9 0.3 -0.7
C 2.2 -0.4 -0.7
O 0.9 1.6 -0.8
Br 1.5 -0.9 2.4
H -3.0 1.1 0.6
H -1.9 0.1 1.6
H -2.9 -0.6 0.3
H -0.6 -1.2 -1.1
H -0.1 -0.8 0.6
H 3.0 0.2 -1.0
H 2.2 -0.5 0.5
H 2.1 -1.4 -1.1
H -0.1 1.8 -0.6

Product (Å), 0.80 eV from the start
C -2.6 0.2 0.1
O -1.4 0.6 -0.4
C -0.3 -0.3 -0.2
C 1.0 0.3 -0.6
C 2.0 -0.3 -1.0
O 1.0 1.7 -0.3
Br 2.4 -0.7 2.6
H -3.3 1.0 -0.0
H -2.5 -0.0 1.2
H -2.9 -0.7 -0.4
H -0.5 -1.2 -0.8
H -0.3 -0.6 0.9
H 2.9 0.2 -1.3
H 2.4 -0.5 1.2
H 1.9 -1.4 -1.3
H 0.1 2.0 -0.1

Bond lengths, start to saddle to product (Å; atoms in order): C4–Br7 2.02, 3.42, 3.68; C5–H14 1.09, 1.19, 2.31; Br7–H14 2.99, 2.06, 1.43


OC1=CCC(Cl)=CC1 → O=C1CC=C(Cl)CC1 ([1,3] hydrogen shift)

Start (Å)
O -2.0 1.5 -0.3
C -0.9 0.7 -0.2
C 0.1 0.7 -1.1
C 1.3 -0.2 -1.0
C 1.3 -1.0 0.3
Cl 2.6 -2.0 0.5
C 0.3 -0.9 1.2
C -0.9 -0.1 1.1
H -2.0 2.0 -1.1
H -0.0 1.3 -2.0
H 2.2 0.4 -1.0
H 1.4 -0.9 -1.8
H 0.4 -1.6 2.1
H -1.8 -0.7 1.1
H -0.9 0.6 1.9

Saddle point (Å), 2.65 eV above the start
O -2.1 1.2 -0.5
C -1.0 0.7 -0.1
C -0.0 0.8 -1.1
C 1.1 -0.2 -1.1
C 1.2 -0.9 0.2
Cl 2.5 -2.0 0.3
C 0.3 -0.9 1.2
C -0.9 -0.0 1.2
H -1.4 1.2 -1.6
H 0.2 1.9 -1.3
H 2.1 0.4 -1.2
H 1.0 -0.9 -1.9
H 0.5 -1.5 2.1
H -1.8 -0.6 1.4
H -0.8 0.8 2.0

Product (Å), -0.31 eV from the start
O -2.3 0.9 -0.5
C -1.2 0.7 -0.2
C -0.0 1.0 -1.0
C 0.9 -0.3 -1.2
C 1.1 -0.9 0.2
Cl 2.5 -1.9 0.2
C 0.3 -0.8 1.2
C -0.9 0.1 1.2
H -0.3 1.4 -2.0
H 0.6 1.8 -0.5
H 1.8 0.0 -1.6
H 0.4 -1.0 -1.8
H 0.6 -1.3 2.1
H -1.8 -0.5 1.5
H -0.8 0.9 1.9

Bond lengths, start to saddle to product (Å; atoms in order): O1–H9 0.96, 1.31, 2.52; C3–H9 2.44, 1.49, 1.09